Lowest calculated barriers found (electronic energies, gas phase; relative to separate molecules; machine-learned potential, ±0.9 kcal/mol)

product, reaction energy, barrier (kcal/mol)

From CC#CN(C)O.FC1(P)C=CC1
C=C=C([C@@H]1C[C@](F)(P)C1)N(C)O	-35	29  (addition)